Lowest calculated barriers found (gas phase, electronic energies; products apart)

reaction, reaction energy, barrier (kJ/mol)
CC/C(C)=C(/C#CO)SS >> CC/C(C)=C(/C=C=O)SS  -122 ± 3  166 ± 3
CC/C(C)=C(/C#CO)SS >> CC/C(C)=C(/C#C[O-])[SH+]S  136 ± 3  198 ± 3
CC/C(C)=C(/C#CO)SS >> CCC(C)C(C#CO)=S=S  -1 ± 3  224 ± 9
C[C@@H]1CO[C@]1(C)C=O >> C[C@@H]1CO[C@@H](C)C1=O  -96 ± 1  189 ± 1
C[C@@H]1CO[C@]1(C)C=O >> C/C=C(/C)C=O.C=O  40 ± 1  231 ± 8
C/C(N)=C(Br)\N=C1\CO1 >> C=C([O-])/N=C(/Br)C(C)=[NH2+]  30 ± 9  123 ± 9
C/C(N)=C(Br)\N=C1\CO1 >> C[C@@]1(N)C(Br)=N[C@@]12CO2  19 ± 3  182 ± 3